Computed reactant, transition state and product (electronic energies, gas phase; machine-learned potential, ±0.02 eV)

O=C1CC(=O)C1Cl → C=C=O.O=C=CCl (retro-[2+2] cycloaddition)

Start (Å)
O -0.492 -2.072 0.656
C -0.163 -0.962 0.373
C -0.053 0.355 1.151
C 0.091 1.052 -0.209
O 0.040 2.186 -0.572
C 0.238 -0.289 -0.959
Cl -0.730 -0.573 -2.384
H -0.937 0.633 1.721
H 0.829 0.427 1.789
H 1.289 -0.486 -1.181

Saddle point (Å), 1.74 eV above the start
O -1.305 -1.757 1.096
C -0.593 -0.870 1.077
C 0.169 0.298 1.137
C -0.181 0.766 -0.416
O -1.017 1.642 -0.533
C 0.457 -0.137 -1.239
Cl 0.277 -0.038 -2.948
H -0.210 1.020 1.855
H 1.225 0.076 1.250
H 1.290 -0.729 -0.895

Product (Å), 1.16 eV from the start
O -1.181 -1.869 1.535
C -0.410 -1.014 1.665
C 0.466 -0.044 1.794
C -0.609 0.957 -1.200
O -1.398 1.642 -0.691
C 0.283 0.186 -1.783
Cl 0.405 0.182 -3.504
H 0.113 0.964 1.925
H 1.513 -0.290 1.842
H 0.928 -0.445 -1.199

Changing bonds at start, saddle and product (Å; atoms numbered as listed): C2–C6 1.55, 2.65, 3.72; C3–C4 1.53, 1.66, 3.34


C=C=C(Cl)/C(C)=C\F → C=C1C(Cl)=C(C)C1F (ring closure (ring of 4))

Start (Å)
C -1.866 -2.040 -0.646
C -1.054 -1.024 -0.759
C -0.238 -0.007 -0.849
Cl 0.097 0.668 -2.429
C 0.449 0.638 0.282
C 1.893 1.015 0.131
C -0.182 0.882 1.429
F -1.473 0.589 1.626
H -2.923 -1.886 -0.474
H -1.502 -3.055 -0.717
H 2.279 1.429 1.061
H 2.021 1.753 -0.657
H 2.490 0.142 -0.134
H 0.279 1.335 2.293

Saddle point (Å), 1.71 eV above the start
C -1.667 -2.016 -0.197
C -1.042 -0.870 -0.371
C -0.143 -0.046 -0.993
Cl 0.109 0.092 -2.693
C 0.482 0.687 0.016
C 1.895 1.151 0.101
C -0.459 0.665 1.064
F -1.666 1.285 0.956
H -2.501 -2.100 0.485
H -1.336 -2.908 -0.715
H 2.220 1.156 1.141
H 1.983 2.173 -0.270
H 2.563 0.519 -0.480
H -0.167 0.649 2.111

Product (Å), -0.57 eV from the start
C -1.939 -1.666 -0.227
C -0.914 -0.833 -0.096
C 0.245 -0.423 -0.886
Cl 0.853 -0.997 -2.370
C 0.673 0.517 -0.017
C 1.782 1.491 0.044
C -0.440 0.172 0.953
F -1.321 1.202 1.222
H -2.685 -1.751 0.549
H -2.056 -2.258 -1.122
H 2.421 1.291 0.904
H 1.393 2.503 0.154
H 2.389 1.445 -0.858
H -0.128 -0.251 1.909

Bond lengths, start to saddle to product (Å; atoms in order): C2–C7 3.03, 2.18, 1.53